Isomers by computed energy, kcal/mol (gas phase, no zero-point energy; best shapes found; machine-learned potential, ±0.5 kcal/mol)

isomer,energy
C=C(CC)C(=S)Br,0.0
CCC1=C(Br)SC1,4.0
CC/C(Br)=C1\CS1,9.6
CCC1=C(SBr)C1,31.8

isomer,energy
C=C(N=N)OC#N,0.0
N#COC1=NNC1,6.0
N#COC1[CH-][NH+]=N1,33.0